Easiest reactions found, calculated (gas phase, no zero-point energy; reactants and products apart; closed-shell steps only; from a machine-learned potential)

reaction, reaction energy, barrier (kcal/mol)
N[C@H]1CC[C@@H](O)SC1 >> NC(CS)CCC=O  12.0 ± 0.6  51.4 ± 0.6
N[C@H]1CC[C@@H](O)SC1 >> NC1CC=CSC1.O  13.1 ± 0.6  67.5 ± 0.6
N[C@H]1CC[C@@H](O)SC1 >> NC[C@H]1CC[C@@H](O)S1  3.0 ± 0.6  68.9 ± 0.6
N[C@H]1CC[C@@H](O)SC1 >> N.OC1CCC=CS1  14.8 ± 0.6  69.8 ± 0.6
N[C@H]1CC[C@@H](O)SC1 >> NC(CS)C/C=C\O  20.0 ± 0.6  72.3 ± 0.6
N[C@H]1CC[C@@H](O)SC1 >> C=C(N)CCC(O)S  14.9 ± 0.6  82.7 ± 2.1
N[C@H]1CC[C@@H](O)SC1 >> CCC(N)CSC=O  6.1 ± 0.6  90.9 ± 0.6
NOCCC(Br)=C=O >> O=C1NOCCC1Br  -33.5 ± 0.6  51.9 ± 0.6
NOCCC(Br)=C=O >> N.O=C=C(Br)CC=O  -29.8 ± 0.6  74.6 ± 0.6
N#CC1(F)CN1.O=c1ccs[nH]1 >> N=C(Oc1ccsn1)C1(F)CN1  -15.3 ± 0.8  14.4 ± 0.8
C/C=C(/CC)OOF >> C=CC(=O)CC.OF  -42.5 ± 0.6  14.5 ± 2.1
CC1CN(N)C(N)=CN1 >> C=CC.N=C/C(N)=N/N  14.4 ± 0.7  48.2 ± 0.7
CC1CN(N)C(N)=CN1 >> CC1CN(N)C(=N)CN1  -11.2 ± 0.6  56.1 ± 0.6
CC1CN(N)C(N)=CN1 >> C=CCN(N)/C(N)=C\N  17.4 ± 0.6  68.6 ± 0.7
CC1CN(N)C(N)=CN1 >> CC1[CH-]N(N)C(N)=C[NH2+]1  60.4 ± 0.6  71.3 ± 0.6
COC1CCNC(=O)C1 >> COC1CCN=C(O)C1  10.2 ± 0.6  44.1 ± 0.6
COC1CCNC(=O)C1 >> COC1C=C(O)NCC1  20.6 ± 0.6  69.3 ± 0.6
COC1CCNC(=O)C1 >> COC(C=C=O)CCN  37.8 ± 0.6  82.0 ± 0.6
COC1CCNC(=O)C1 >> C=CC(CC(=N)O)OC  27.4 ± 0.6  84.0 ± 0.7
COC1CCNC(=O)C1 >> COC(CC=N)CC=O  33.9 ± 0.6  88.6 ± 0.6
COC1CCNC(=O)C1 >> C=CC(CC(N)=O)OC  13.8 ± 0.6  94.8 ± 0.6
COC1CCNC(=O)C1 >> COC(C)CCN=C=O  12.0 ± 0.6  107.4 ± 0.6
COC1CCNC(=O)C1 >> C=NC(=O)CC(C)OC  26.9 ± 0.6  116.0 ± 0.6
[BH3-]OC(C)=[OH+] >> BOC(C)O  -16.6 ± 0.4  19.7 ± 0.3
[BH3-]OC(C)=[OH+] >> [BH3-][OH+]C(=C)O  35.4 ± 0.3  78.8 ± 0.3
C/C=C(\C)C(O)C(N)=O >> C/C=C(\C)[C@H]1O[C@]1(N)O  32.0 ± 0.7  48.6 ± 0.6
C/C=C(\C)C(O)C(N)=O >> CC[C@]1(C)O[C@H]1C(N)=O  9.5 ± 0.6  66.6 ± 0.6
C/C=C(\C)C(O)C(N)=O >> C=C1[C@H](C)[C@](N)(O)[C@@H]1O  31.4 ± 0.6  72.1 ± 0.6